Calculated start, saddle point and product (gas phase, electronic energies; ±0.8 kcal/mol)

C=C(C(O)COC)N(C)OC → C/N=C(\C)C(O)COC.C=O (loss of formaldehyde)

Start (Å)
C -1.4 -1.5 -1.2
C -0.3 -1.2 -0.4
C -0.5 -0.6 1.0
O -1.7 -1.1 1.5
C -0.6 0.9 1.0
O -0.9 1.3 2.3
C -1.0 2.7 2.4
N 1.0 -1.5 -0.7
C 1.3 -2.1 -2.0
O 1.9 -0.4 -0.4
C 1.8 0.6 -1.4
H -2.4 -1.4 -0.8
H -1.2 -1.9 -2.2
H 0.3 -1.0 1.6
H -1.9 -0.6 2.3
H 0.4 1.3 0.7
H -1.3 1.2 0.3
H -1.2 2.9 3.5
H -0.1 3.2 2.2
H -1.8 3.0 1.8
H 0.9 -1.5 -2.8
H 0.8 -3.1 -2.0
H 2.4 -2.3 -2.1
H 0.7 0.9 -1.6
H 2.3 1.5 -1.0
H 2.3 0.3 -2.3

Saddle point (Å), 33.7 kcal/mol above the start
C -0.5 -0.3 -1.5
C -0.0 -0.9 -0.4
C -0.3 -0.4 1.0
O -1.2 -1.3 1.6
C -0.9 1.0 1.0
O -1.1 1.3 2.4
C -1.9 2.5 2.6
N 0.9 -1.9 -0.4
C 1.1 -2.6 -1.6
O 2.5 -0.7 -0.7
C 2.3 0.2 -1.6
H -1.1 0.6 -1.5
H -0.4 -0.8 -2.5
H 0.6 -0.4 1.5
H -1.4 -0.9 2.5
H -0.2 1.7 0.6
H -1.9 1.0 0.5
H -2.0 2.6 3.6
H -1.4 3.4 2.1
H -2.9 2.4 2.1
H 1.1 -2.0 -2.5
H 0.3 -3.4 -1.7
H 2.0 -3.2 -1.5
H 1.1 0.3 -1.8
H 2.5 1.3 -1.3
H 2.6 -0.0 -2.6

Product (Å), -31.5 kcal/mol from the start
C -1.5 -0.9 -1.8
C -0.4 -0.7 -0.8
C -0.7 -0.2 0.6
O -2.0 -0.7 0.9
C -0.7 1.3 0.6
O -1.2 1.7 1.8
C -1.2 3.2 1.9
N 0.9 -1.0 -1.0
C 1.2 -1.5 -2.3
O 4.5 -2.4 1.2
C 3.4 -1.8 1.3
H -2.4 -0.5 -1.4
H -1.6 -2.0 -2.0
H -0.0 -0.6 1.3
H -2.3 -0.1 1.7
H 0.3 1.6 0.4
H -1.4 1.7 -0.2
H -1.7 3.4 2.9
H -0.2 3.6 1.8
H -1.9 3.5 1.1
H 1.0 -0.7 -3.1
H 0.7 -2.4 -2.6
H 2.3 -1.7 -2.3
H -1.2 -0.4 -2.7
H 3.1 -1.4 2.3
H 2.8 -1.6 0.4

Changing bonds at start, saddle and product (Å; atoms numbered as listed): N8–O10 1.43, 2.02, 4.43; C11–H24 1.09, 1.21, 6.28; C1–H24 3.17, 1.64, 1.09